Calculated relative energies of isomers, kJ/mol (gas phase, electronic energies; best shapes found; ±2 kJ/mol)

C=CCC(=S)C#CC  0
C=C=C=C1CC(S)C1  71
CC#C[C@]12C[C@H](C1)S2  93